Calculated reactions, lowest barriers found (gas phase, electronic energies; products apart; closed-shell steps only; machine-learned potential)

**CC1=C=NC[C@@H]2OCC[C@H]12**

| product | barrier (kJ/mol) | reaction energy (kJ/mol) |
|---|---|---|
| C=COCC/C=C(/C)C#N | 113 ± 3 | -109 ± 3 |
| C[C@]1(C#N)C[C@@H]2OCC[C@@H]21 | 146 ± 9 | -145 ± 3 |
| C1=COCC1.C=NC#CC | 207 ± 3 | 110 ± 3 |


**C=C(C)[C@@]1(C)OCON[C@@H]1C**

| product | barrier (kJ/mol) | reaction energy (kJ/mol) |
|---|---|---|
| C=C(C)[C@@](C)(OC=O)[C@@H](C)N | 252 ± 9 | -181 ± 3 |
| C=C(C)C1(C)OC[NH+]([O-])C1C | 267 ± 9 | 64 ± 3 |


**C/C=C(/N=O)C([SiH3])=C=NSC**

| product | barrier (kJ/mol) | reaction energy (kJ/mol) |
|---|---|---|
| C/C=C(/N=O)C([SiH3])C#N.C=S | 128 ± 3 | 11 ± 3 |
| CC/C(=N\[O-])C(=[SiH2])C#[N+]SC | 259 ± 9 | 138 ± 9 |
| CCC1=NO[SiH2]C1=C=NSC | 264 ± 3 | -225 ± 3 |


**CCC(C)(O)C#CNC**

| product | barrier (kJ/mol) | reaction energy (kJ/mol) |
|---|---|---|
| C#CNC.CCC(C)=O | 273 ± 3 | 47 ± 3 |
| CCC1(C)O/C1=C/NC | 322 ± 3 | 8 ± 3 |
| CCC(O)=C=C(C)NC | 330 ± 9 | -39 ± 3 |
| C.CCC(=O)C#CNC | 366 ± 3 | 20 ± 3 |
| CC.CNC#CC(C)=O | 370 ± 3 | 31 ± 3 |